Loss of water, calculated (gas phase, no zero-point energy; products apart; closed-shell steps only; machine-learned potential)

barrier, reaction energy in eV
CC(C)(C)CC(O)Br | CC(C)(C)/C=C/Br.O | 3.34 ± 0.02 | 0.68 ± 0.02
NC(=O)CC(N)O | N/C=C/C(N)=O.O | 2.39 ± 0.02 | 0.59 ± 0.02
C#CCCC(O)O | C#CCCC=O.O | 2.04 ± 0.01 | 0.47 ± 0.01
O[C@@H](C[C@H]1CO1)C1CC1 | C(=C\C1CO1)/C1CC1.O | 3.18 ± 0.02 | 0.60 ± 0.02
C[Si](C)(C)CC(O)CO | C[Si](C)(C)C/C=C\O.O | 3.30 ± 0.03 | 0.41 ± 0.03
CC(O)CC(C)(C)C | C=CCC(C)(C)C.O | 2.99 ± 0.01 | 0.58 ± 0.01
O=C(O)CCCO | O.O=C=CCCO | 3.47 ± 0.01 | 1.67 ± 0.01
NCC(O)CS | N/C=C\CS.O | 3.29 ± 0.02 | 0.48 ± 0.02
C=CCCC(O)[Si](C)(C)C | C=CC/C=C/[Si](C)(C)C.O | 2.83 ± 0.03 | 0.34 ± 0.03
C#CCCC(O)S | C#CCCC=S.O | 1.82 ± 0.02 | 0.63 ± 0.02
CSC(O)COC(F)(F)F | CS/C=C\OC(F)(F)F.O | 3.06 ± 0.03 | 0.60 ± 0.03
COCC(O)CF | CO/C=C/CF.O | 3.36 ± 0.02 | 0.46 ± 0.02
COCO[C@@H](O)[C@H](C)S | COCO/C=C(/C)S.O | 3.24 ± 0.03 | 0.78 ± 0.03
CCCC(O)C1CC1 | CCCC=C1CC1.O | 3.39 ± 0.01 | 1.00 ± 0.01
CN1COC(C)(O)O1 | C=C1OCN(C)O1.O | 2.85 ± 0.02 | 1.02 ± 0.02
CC(C)CC(O)CO | CC(C)/C=C\CO.O | 3.00 ± 0.01 | 0.72 ± 0.01
C=CCCC(N)O | C=CC/C=C/N.O | 2.61 ± 0.02 | 0.64 ± 0.02
OCCc1ccco1 | C=Cc1ccco1.O | 3.07 ± 0.01 | 0.43 ± 0.01
C[Si](C)(C)C(O)CCCO | C[Si](C)(C)/C=C/CCO.O | 3.00 ± 0.03 | 0.33 ± 0.03
C=CCC(C)O | C=C/C=C/C.O | 3.03 ± 0.01 | 0.45 ± 0.01
CC(=O)C(C)O | C=CC(C)=O.O | 3.11 ± 0.01 | 0.68 ± 0.01
OCC(O)CCCl | O.O/C=C\CCCl | 3.32 ± 0.02 | 0.49 ± 0.02
OC(CS)c1ccco1 | O.S/C=C/c1ccco1 | 3.02 ± 0.03 | 0.45 ± 0.03
CC(=O)CC(C)O | C/C=C/C(C)=O.O | 2.73 ± 0.01 | 0.60 ± 0.01
C[Si](C)(C)C(O)Cc1ccc(Cl)cc1 | C[Si](C)(C)/C=C/c1ccc(Cl)cc1.O | 2.90 ± 0.04 | 0.26 ± 0.04